Partners for N#CC=O: lowest calculated barriers found (electronic energies, gas phase; relative to separate molecules; products in contact; from a machine-learned potential)

- formaldehyde oxide → O=CC1=NCOO1 (barrier -25 ± 2 kJ/mol, reaction energy -247 ± 2 kJ/mol)
- formonitrile oxide → O=Cc1ncno1 (barrier 49 ± 2 kJ/mol, reaction energy -238 ± 2 kJ/mol)
- phenol → N#C[C@H](O)[C@H]1C=CC=CC1=O (barrier 75 ± 3 kJ/mol, reaction energy -20 ± 3 kJ/mol)
- furan → N#C[C@H]1O[C@@H]2C=C[C@H]1O2 (barrier 75 ± 3 kJ/mol, reaction energy -11 ± 3 kJ/mol)
- trimethylamine → C[N+](C)(C)C=O.[C-]#N (barrier 102 ± 2 kJ/mol, reaction energy 95 ± 2 kJ/mol)
- hydrogen bromide → N#CC(O)Br (barrier 110 ± 2 kJ/mol, reaction energy -55 ± 2 kJ/mol)
- methanol → COC(O)C#N (barrier 123 ± 2 kJ/mol, reaction energy -73 ± 2 kJ/mol)
- aniline → N#C[C@H](O)[C@@H]1C=CC=CC1=N (barrier 127 ± 3 kJ/mol, reaction energy 10 ± 3 kJ/mol)
- hydrogen chloride → N#CC(O)Cl (barrier 134 ± 2 kJ/mol, reaction energy -47 ± 1 kJ/mol)
- pyridine → N#C[C@H]1O[C@@H]2C=C[C@H]1N=C2 (barrier 135 ± 3 kJ/mol, reaction energy 47 ± 3 kJ/mol)
- water → N#CC(O)O (barrier 150 ± 1 kJ/mol, reaction energy -54 ± 1 kJ/mol)
- performic acid → N#CC(O)OOC=O (barrier 151 ± 2 kJ/mol, reaction energy -58 ± 2 kJ/mol)
- silane → N#CCO[SiH3] (barrier 151 ± 1 kJ/mol, reaction energy -196 ± 1 kJ/mol)
- phosphine → N#CC(O)P (barrier 162 ± 1 kJ/mol, reaction energy -78 ± 2 kJ/mol)